Computed barriers for different R in [R]C1=CCC1 with methylborane (addition) (gas phase, no zero-point energy; relative to separate molecules; lowest routes found; from a machine-learned potential)

R = 4-cyanophenyl: BC.N#Cc1ccc(C2=CCC2)cc1 → CBC1(c2ccc(C#N)cc2)CCC1

barrier, kcal/mol
BC.C1=CCC1 → CBC1CCC1: -7.1 ± 0.4
BC.NCC1=CCC1 → CBC1(CN)CCC1: -5.8 ± 0.6
BC.OCC1=CCC1 → CBC1(CO)CCC1: -5.7 ± 0.6
BC.FCC1=CCC1 → CBC1(CF)CCC1: -5.6 ± 0.6
BC.CC1=CCC1 → CBC1(C)CCC1: -5.3 ± 0.5
BC.CP(C)C1=CCC1 → CBC1(P(C)C)CCC1: -5.1 ± 0.6
BC.C1=C(C2CO2)CC1 → CBC1(C2CO2)CCC1: -5.0 ± 0.6
BC.FC(F)(F)C1=CCC1 → CBC1(C(F)(F)F)CCC1: -3.5 ± 0.7
BC.N#Cc1ccc(C2=CCC2)cc1 → CBC1(c2ccc(C#N)cc2)CCC1: -3.4 ± 1.0
BC.N#CC1=CCC1 → CBC1(C#N)CCC1: -3.0 ± 0.6
BC.C1=C(c2ccco2)CC1 → CBC1(c2ccco2)CCC1: -2.3 ± 0.8
BC.C=C(C)C1=CCC1 → C=C(C)C1(BC)CCC1: -1.6 ± 0.6